Calculated barriers (gas phase, electronic energies; closed-shell steps only)

{"reactant": "C=CC(C)(N)C#CN", "reactions_kcal_mol": [{"product": "C[C@H]1C(=C=N)[C@]1(C)N", "barrier": 47.5, "error": 0.6}, {"product": "C#C.CC(N)=C=CN", "barrier": 66.2, "error": 0.6, "type": "loss of acetylene"}, {"product": "C#CN.C=CC(C)=N", "barrier": 72.8, "error": 0.6}, {"product": "C=CC(=C)C#CN.N", "barrier": 74.2, "error": 0.6, "type": "loss of ammonia"}, {"product": "C=CC(C)(N)C=C=N", "barrier": 76.0, "error": 0.6}]}

{"reactant": "NC1(C(=S)C=O)CC1", "reactions_kcal_mol": [{"product": "OC1NC2(CC2)C1=S", "barrier": 55.6, "error": 0.6}, {"product": "NC1([C]S)CC1.[C-]#[O+]", "barrier": 59.4, "error": 0.6, "type": "loss of carbon monoxide"}, {"product": "NC1=CC1.OC=C=S", "barrier": 76.1, "error": 0.6}]}

{"reactant": "C#C/C(C)=C(/C(=C)O)N(C)[SiH3]", "reactions_kcal_mol": [{"product": "C#CC(=C)/C(=C(\\C)O)N(C)[SiH3]", "barrier": 43.5, "error": 0.8, "type": "[1,5] hydrogen shift"}, {"product": "CC1=C=CCC(O)=C1N(C)[SiH3]", "barrier": 67.9, "error": 0.8, "type": "ring closure (ring of 6)"}, {"product": "C=C(O)/C(=N\\[SiH3])C(C)=C=CC", "barrier": 78.8, "error": 0.8, "type": "[1,5] shift of a group"}]}

{"reactant": "CC1(Cl)CN1N(S)C=S", "reactions_kcal_mol": [{"product": "CC1(Cl)C[NH+]1N([S-])C=S", "barrier": 37.1, "error": 0.6, "type": "[1,3] hydrogen shift"}, {"product": "CC1(Cl)C=N1.S/C=N/S", "barrier": 44.4, "error": 0.6}, {"product": "C=NC(C)(Cl)S/C=N/S", "barrier": 48.9, "error": 0.6}, {"product": "C/C(CCl)=N/N(S)C=S", "barrier": 54.0, "error": 2.1}, {"product": "C=C(Cl)CNN(S)C=S", "barrier": 55.9, "error": 0.7}]}

{"reactant": "CC(C#CC=N)N=O", "reactions_kcal_mol": [{"product": "CC1C(=C=C=N)N1O", "barrier": 56.1, "error": 0.6}, {"product": "CC(=C=C=CN)N=O", "barrier": 74.5, "error": 0.6, "type": "[1,5] hydrogen shift"}]}

{"reactant": "CN1COC1=C=O", "reactions_kcal_mol": [{"product": "C=[N+](C)C([O-])=C=O", "barrier": 26.6, "error": 0.5, "type": "ring opening"}, {"product": "C[N+]1=C=C([O-])OC1", "barrier": 30.0, "error": 0.5, "type": "[1,2] shift of a group"}, {"product": "C=[N+]1CO/C1=C\\[O-]", "barrier": 34.8, "error": 0.5, "type": "[1,4] hydrogen shift"}]}